Isomers by computed energy, kcal/mol (electronic energies, gas phase; best shapes found; from a machine-learned potential, ±0.6 kcal/mol)

isomer,energy
CC(C)C1NCC(=O)N1,0
CC(C)C1N=C(O)CN1,11
CC(C)C1N=C([O-])C[NH2+]1,34
CC(C)/C=[NH+]\CC(=N)[O-],49

isomer,energy
CC#C/C(F)=N\C,0
C=NC(F)=C=CC,10
CC1=C=C(F)NC1,18
C=C=C=C(F)NC,18
C=[NH+][C-](F)C#CC,38

isomer,energy
CCC1=NCCC1CCF,0
C=N/C(CC)=C(\C)CCF,23
C=[NH+][C-](CC)/C(C)=C/CF,48

isomer,energy
O=C(CF)OS(=O)O,0
O=C(CF)OSOO,73
OC1(CF)OOSO1,84
O=C(CF)O[SH+]O[O-],127

isomer,energy
CC1(C)POC1CO,0
CPC(C)(O)/C=C/O,8
C/P=C(\C)C(O)CO,9
C/P=C(/C)C(O)CO,9
C=C(PC)C(O)CO,10
CP[C@]1(C)O[C@@H]1CO,20

isomer,energy
CC(CO)(CC=O)NO,0
CC(C=O)(CCO)NO,0
CC1(NO)CCOOC1,52